Calculated reactions (electronic energies, gas phase; relative to separate molecules; closed-shell steps only; ±0.7 kcal/mol)

reactant: C=CN(C)C.CC(Cl)B(O)O
product: C[C@H](Cl)B(O)O[C@H](C)N(C)C
barrier: 22.9 kcal/mol

reactant: C=CN(C)C.CC(Cl)B(O)O
product: C[C@@H](N(C)C)[C@@](C)(Cl)B(O)O
barrier: 46.1 kcal/mol

reactant: C=CN(C)C.CC(Cl)B(O)O
product: CC(Cl)B(O)OCCN(C)C
barrier: 68.3 kcal/mol

reactant: C=CN(C)C.CC(Cl)B(O)O
product: CN(C)CCC(C)(Cl)B(O)O
barrier: 82.3 kcal/mol


reactant: N=C1OCCNC1CCCl
product: N#CC(CCCl)NCCO
barrier: 61.8 kcal/mol

reactant: N=C1OCCNC1CCCl
product: C=CC1NCCOC1=N.Cl
barrier: 63.0 kcal/mol

reactant: N=C1OCCNC1CCCl
product: C=CNC(CCCl)C(N)=O
barrier: 63.8 kcal/mol

reactant: N=C1OCCNC1CCCl
product: NC1=C(CCCl)NCCO1
barrier: 68.6 kcal/mol

reactant: N=C1OCCNC1CCCl
product: N=C1O[CH-]C[NH2+]C1CCCl
barrier: 74.7 kcal/mol

reactant: N=C1OCCNC1CCCl
product: C=CNC(CCCl)C(=N)O
barrier: 80.3 kcal/mol

reactant: N=C1OCCNC1CCCl
product: N=CC(CCCl)NCC=O
barrier: 81.8 kcal/mol

reactant: N=C1OCCNC1CCCl
product: N=C=C(CCCl)NCCO
barrier: 87.6 kcal/mol